Calculated barriers (electronic energies, gas phase; closed-shell steps only)

Reactant: C[C@]1(C(=O)OS)O[C@]1(C)O
Product: CC(=O)C(C)(O)C(=O)OS
Barrier: 34.4 ± 0.7 kcal/mol

Reactant: C[C@]1(C(=O)OS)O[C@]1(C)O
Product: C=C(O)O/C(C)=C(\O)OS
Barrier: 50.6 ± 0.7 kcal/mol

Reactant: C[C@]1(C(=O)OS)O[C@]1(C)O
Product: C=C(O)C(C)(O)C(=O)OS
Barrier: 54.5 ± 0.7 kcal/mol

Reactant: C[C@]1(C(=O)OS)O[C@]1(C)O
Product: C=C(C(=O)OS)C(C)(O)O
Barrier: 65.0 ± 0.7 kcal/mol

Reactant: C[C@]12CC=C(CS[C@]1(C)O)O2
Product: CC(=O)C1(C)CC=C(CS)O1
Barrier: 35.9 ± 0.8 kcal/mol

Reactant: C[C@]12CC=C(CS[C@]1(C)O)O2
Product: C=C(O)C1(C)CC=C(CS)O1
Barrier: 41.3 ± 2.1 kcal/mol

Reactant: C[C@]12CC=C(CS[C@]1(C)O)O2
Product: C=C1SCC2=CCC1(C)O2.O
Barrier: 66.4 ± 0.8 kcal/mol

Reactant: C[C@]12CC=C(CS[C@]1(C)O)O2
Product: C[C@]1(O)CC=C=CS[C@]1(C)O
Barrier: 81.9 ± 0.9 kcal/mol

Reactant: C[C@]12CC=C(CS[C@]1(C)O)O2
Product: C=C1O[C@@]2(C)C[C@@H]1O[C@@]2(C)S
Barrier: 101.1 ± 0.9 kcal/mol

Reactant: CC(C)COC=S
Product: CC(C)CSC=O
Barrier: 47.4 ± 0.5 kcal/mol

Reactant: CC(C)COC=S
Product: C=C(C)C.O=CS
Barrier: 47.9 ± 0.5 kcal/mol

Reactant: CC(C)COC=S
Product: C=C(C)C.OC=S
Barrier: 66.3 ± 0.5 kcal/mol

Reactant: CC(C)COC=S
Product: CC(C)C.O=C=S
Barrier: 71.2 ± 2.1 kcal/mol

Reactant: CC(C)COC=S
Product: C[C@H]1CO[C@H](S)C1
Barrier: 72.7 ± 0.5 kcal/mol

Reactant: CC(C)COC=S
Product: C=S.CC(C)C=O
Barrier: 76.3 ± 0.5 kcal/mol

Reactant: CC(C)COC=S
Product: CC(CO)CC=S
Barrier: 98.0 ± 0.5 kcal/mol

Reactant: CS[Si](C)(C)C(C)C
Product: C=S.CC(C)[SiH](C)C
Barrier: 74.6 ± 0.6 kcal/mol

Reactant: CS[Si](C)(C)C(C)C
Product: CC(C)=[Si](C)C.CS
Barrier: 77.1 ± 0.6 kcal/mol

Reactant: CS[Si](C)(C)C(C)C
Product: CC(C)[Si](C)(C)CS
Barrier: 79.7 ± 0.6 kcal/mol

Reactant: CS[Si](C)(C)C(C)C
Product: CSC(C)(C)[SiH](C)C
Barrier: 84.5 ± 0.6 kcal/mol

Reactant: CS[Si](C)(C)C(C)C
Product: C=CC.CS[SiH](C)C
Barrier: 87.4 ± 0.6 kcal/mol

Reactant: CS[Si](C)(C)C(C)C
Product: C.C=C[Si](C)(C)SC
Barrier: 89.4 ± 2.1 kcal/mol

Reactant: CS[Si](C)(C)C(C)C
Product: C=[Si](C)SC.CCC
Barrier: 92.7 ± 0.6 kcal/mol

Reactant: CS[Si](C)(C)C(C)C
Product: C.CS[Si@]1(C)C[C@H]1C
Barrier: 99.0 ± 0.6 kcal/mol

Reactant: CON(C=N)C(C)CO
Product: C=O.CC(CO)/N=C/N
Barrier: 44.2 ± 0.6 kcal/mol

Reactant: CON(C=N)C(C)CO
Product: CON1[C@H](C)CO[C@H]1N
Barrier: 54.7 ± 0.6 kcal/mol

Reactant: CON(C=N)C(C)CO
Product: C=CCO.CO/N=C\N
Barrier: 55.9 ± 0.6 kcal/mol

Reactant: CON(C=N)C(C)CO
Product: C/C(CO)=N/C=N.CO
Barrier: 61.0 ± 0.7 kcal/mol

Reactant: CON(C=N)C(C)CO
Product: C=C(C)N(C=N)OC.O
Barrier: 83.4 ± 0.7 kcal/mol

Reactant: CN(N)C(C)(C)CCl
Product: C=C(C)CCl.CNN
Barrier: 71.8 ± 0.6 kcal/mol

Reactant: CN(N)C(C)(C)CCl
Product: CN1CC1(C)CCl.N
Barrier: 80.5 ± 2.1 kcal/mol